Lowest calculated barriers found (electronic energies, gas phase; products apart; closed-shell steps only)

**CC#CC(O)([SiH3])/C(CC)=N/N**
1. CC#CC(=O)[SiH3].CC/C=N\N; Ea = 397 ± 3 kJ/mol; ΔE 88 ± 3 kJ/mol

---

**CC(=N)/C(C)=N/C(O)Br**
1. Br.CC(=N)/C(C)=N/C=O; Ea = 72 ± 3 kJ/mol; ΔE 32 ± 3 kJ/mol
2. Br.C=C(/N=C\O)C(C)=N; Ea = 140 ± 3 kJ/mol; ΔE 55 ± 3 kJ/mol
3. C=C([NH-])/C(C)=[NH+]/C(O)Br; Ea = 229 ± 3 kJ/mol; ΔE 216 ± 9 kJ/mol
4. C=C(/N=C/Br)C(C)=N.O; Ea = 262 ± 3 kJ/mol; ΔE 83 ± 3 kJ/mol

---

**C#CC(C)(C)C/C(C)=C/C**
1. C#CC(=C)C.C=C(C)CC; Ea = 238 ± 2 kJ/mol; ΔE 91 ± 2 kJ/mol
2. C=C1C(C)=C(C)CC1(C)C; Ea = 298 ± 2 kJ/mol; ΔE -170 ± 2 kJ/mol
3. C#C.C/C=C(\C)C=C(C)C; Ea = 418 ± 2 kJ/mol; ΔE 102 ± 2 kJ/mol
4. C#C.C=C(C)C/C(C)=C/C; Ea = 418 ± 2 kJ/mol; ΔE 108 ± 2 kJ/mol